Isomers by computed energy, kcal/mol (gas phase, electronic energies; best shapes found; from a machine-learned potential, ±0.3 kcal/mol)

| isomer | energy |
|---|---|
| CC(=O)C(C)C=O | 0.0 |
| CC(C=O)CC=O | 4.9 |
| C/C=C\COC=O | 5.8 |
| C/C(C=O)=C/CO | 15.2 |
| C[C@@H](C=O)[C@@H]1CO1 | 28.4 |
| C/C(=C/O)C1CO1 | 31.1 |